Calculated reactions (electronic energies, gas phase; relative to separate molecules; closed-shell steps only)

Reactions of C=CN(C)PF.CN1NN1OC(=O)F
* CC(OC(=O)F)N(C)PF.CN1N=N1, barrier 26.9 ± 1.0 kcal/mol

---

Reactions of COC(=N)OC1=COC1N
* COC(=N)O/C(C=O)=C\N, barrier 6.7 ± 0.7 kcal/mol
* COC#N.NC1OCC1=O, barrier 48.5 ± 0.7 kcal/mol

---

Reactions of C1=C[C@H]2S[C@@H]12.C=CC(=N)CF
* FCC1=CC[C@@H]2[C@H](N1)[C@H]1S[C@@H]21, barrier 16.9 ± 0.8 kcal/mol
* C=C/C(=C\F)N[C@@H]1C[C@H]2S[C@@H]12, barrier 31.0 ± 0.8 kcal/mol
* N/C(=C\C[C@@]12C=C[C@@H]1S2)CF, barrier 43.6 ± 0.8 kcal/mol
* C[C@@H](C(=N)CF)[C@H]1C=C2S[C@@H]21, barrier 62.3 ± 0.8 kcal/mol

---

Reactions of C=C(P)[C@@H](F)C[C@H](C)S
* C[C@H]1C[C@H](F)[C@H](P)CS1, barrier 56.1 ± 0.6 kcal/mol
* C=C(P)C(C)F.CC=S, barrier 84.9 ± 0.6 kcal/mol
* C.C=C(P)C(F)CC=S, barrier 89.2 ± 2.1 kcal/mol

---

Reactions of O=C=C1[C@@H](Br)C[Si@H]2SP12
* O=C1C2=CC[SiH](Br)SP12, barrier 28.0 ± 0.6 kcal/mol
* Br.O=C=C1C=C[SiH]2SP12, barrier 36.7 ± 0.6 kcal/mol
* O=C=C1P[Si](=S)CC1Br, barrier 37.2 ± 0.6 kcal/mol

---

Reactions of CC[C@@H](C)[C@H](C)C(=S)Cl
* CCC(C)C(C)=C=S.Cl, barrier 45.4 ± 0.7 kcal/mol
* C/C=C(/S)Cl.C=CCC, barrier 48.8 ± 0.7 kcal/mol
* C/C=C(\S)Cl.C/C=C/C, barrier 49.1 ± 0.7 kcal/mol
* CC[C@H]1C[C@@](S)(Cl)[C@H]1C, barrier 76.4 ± 0.6 kcal/mol
* CC[C@@H](C)C(=S)[C@H](C)Cl, barrier 80.0 ± 0.6 kcal/mol

---

Reactions of C/C=C/C(C)(C)CCO
* CCC1OCCC1(C)C, barrier 58.9 ± 0.4 kcal/mol
* C=CO.CCC=C(C)C, barrier 61.2 ± 0.4 kcal/mol
* CC1CC(C)(C)CCO1, barrier 64.9 ± 0.4 kcal/mol
* C=CC(C)(C)/C=C/C.O, barrier 71.4 ± 0.4 kcal/mol
* C/C=C/C(C)(C)C.C=O, barrier 93.3 ± 0.4 kcal/mol

---

Reactions of OC1=CC/1=N\P.SC1=CCC=N1
* O[C@@]12/C(=N/P)[C@@H]1[C@@H]1C[C@H]2N=C1S, barrier 13.0 ± 0.8 kcal/mol
* O[C@@]12/C(=N/P)[C@@H]1[C@@H]1C[C@H]2C(S)=N1, barrier 13.5 ± 0.8 kcal/mol
* OC1=C[C@@]12[C@@H]1C[C@@H](N=C1S)N2P, barrier 15.8 ± 0.8 kcal/mol
* OC1=C2N=[PH2][C@@H]3C[C@@H](C(S)=N3)[C@@H]12, barrier 18.6 ± 0.8 kcal/mol
* OC1=CC/1=N\PC1CCN=C1S, barrier 26.7 ± 0.8 kcal/mol

---

Reactions of C=NC(F)(Cl)NO
* C=N/C(F)=N/O.Cl, barrier 28.9 ± 0.5 kcal/mol
* C=N/C(Cl)=N\O.F, barrier 45.0 ± 0.5 kcal/mol
* C=NC(O)(F)NCl, barrier 51.8 ± 0.5 kcal/mol
* FC1(Cl)NCON1, barrier 58.9 ± 0.5 kcal/mol

---

Reactions of C[BH2-]/[O+]=C(/C)OC(=O)C[Si](C)(C)C
* CBOC(C)=O.C[Si](C)(C)CC=O, barrier 8.4 ± 0.9 kcal/mol

---

Reactions of CC1=CCN2NOC12
* C/C(C=O)=C/CN=N, barrier 19.1 ± 0.6 kcal/mol
* CC1=CCN=C1.N=O, barrier 34.3 ± 0.8 kcal/mol

---

Reactions of OCP1COC1F
* C=PCO.O=CF, barrier 49.1 ± 0.5 kcal/mol
* C=O.FC1OCP1, barrier 56.4 ± 0.5 kcal/mol
* O/C=P/COCF, barrier 57.8 ± 2.1 kcal/mol
* C=O.OC/P=C/F, barrier 59.9 ± 2.1 kcal/mol
* C=P1(O)COC1F, barrier 65.0 ± 0.5 kcal/mol
* C=O.OC/P=C\F, barrier 67.4 ± 2.1 kcal/mol
* FCOCP1CO1, barrier 73.8 ± 0.5 kcal/mol